Calculated reactions, lowest barriers found (gas phase, no zero-point energy; reactants and products apart; machine-learned potential, ±0.5 kcal/mol)

{"reactant": "C=CC=C.O=C(Cc1ccccc1)OO", "reactions_kcal_mol": [{"product": "C=C[C@H]1C[C@@H]2C=C[C@H]1C(CC(=O)OO)=C2", "barrier": 35, "reaction_energy": 3, "type": "[4+2] cycloaddition"}, {"product": "C/C=C\\COOC(=O)Cc1ccccc1", "barrier": 51, "reaction_energy": -13, "type": "addition"}]}

---

{"reactant": "C=C/C=C/OC.O=C(COC(F)(F)F)OO", "reactions_kcal_mol": [{"product": "CO[C@H]1C=CCO[C@@]1(COC(F)(F)F)OO", "barrier": 35, "reaction_energy": -5, "type": "[4+2] cycloaddition"}]}

---

{"reactant": "C=C/C=C/OC.CC(=O)OO", "reactions_kcal_mol": [{"product": "C=C[C@H]1O[C@@H]1OC.CC(=O)O", "barrier": 16, "reaction_energy": -47}, {"product": "CC(=O)O.CO/C=C/C1CO1", "barrier": 19, "reaction_energy": -44}, {"product": "C=C(OO)OC(C)/C=C/OC", "barrier": 46, "reaction_energy": 17, "type": "addition"}]}